Lowest calculated barriers found (gas phase, electronic energies; reactants and products apart; machine-learned potential, ±0.6 kcal/mol)

Reactant: CC(C)c1ccc(CC#N)[nH]1
Product: CC(C)C1=NC(CC#N)C=C1
Barrier: 50.4 kcal/mol
Reaction energy: +11.7 kcal/mol

Reactant: CC1=CC(C)(S)PN1
Product: CC1=CC(C)P(S)N1
Barrier: 32.5 kcal/mol
Reaction energy: -19.6 kcal/mol

Reactant: CC1=CC(C)(S)PN1
Product: CC1=CC(C)(S)NP1
Barrier: 33.8 kcal/mol
Reaction energy: +2.4 kcal/mol

Reactant: CC1=CC(C)(S)PN1
Product: CC1=[NH+]PC(C)([S-])C1
Barrier: 36.7 kcal/mol
Reaction energy: +22.4 kcal/mol

Reactant: CC1=CC(C)(S)PN1
Product: C/C(S)=C/C(C)=[NH+]\[PH-]
Barrier: 36.7 kcal/mol
Reaction energy: +30.8 kcal/mol

Reactant: CC1=CC(C)(S)PN1
Product: Cc1cc(C)p[nH]1.S
Barrier: 37.0 kcal/mol
Reaction energy: -7.6 kcal/mol

Reactant: CC1=CC(C)(S)PN1
Product: C=C1C=C(C)NP1.S
Barrier: 44.7 kcal/mol
Reaction energy: +17.6 kcal/mol

Reactant: C=CN1N2CN12.CC(O)C(=N)S
Product: C[C@@H](O)C(=S)N[C@H](C)N1N2CN21
Barrier: 28.6 kcal/mol
Reaction energy: -35.9 kcal/mol

Reactant: C=CN1N2CN12.CC(O)C(=N)S
Product: C/C(O)=C(/S)NC(C)N1N2CN21
Barrier: 37.0 kcal/mol
Reaction energy: -21.1 kcal/mol